Computed reactions, easiest found (gas phase, no zero-point energy; products apart)

reaction, barrier, reaction energy (kcal/mol)
CCC1(Cl)CNN1Br -> Br.CCC1(Cl)CN=N1 | 17.5 ± 0.6 | -6.4 ± 0.6
CCC1(Cl)CNN1Br -> C/C=C1\CNN1Br.Cl | 34.6 ± 0.6 | 17.7 ± 0.6
CCC1(Cl)CNN1Br -> CCC1=CNN1Br.Cl | 38.1 ± 0.6 | 18.5 ± 0.6
CCC1(Cl)CNN1Br -> CCC(Cl)(CBr)N=N | 52.6 ± 2.1 | -28.7 ± 0.6